Calculated reaction path (gas phase, no zero-point energy; machine-learned potential, ±0.7 kcal/mol)

C=CC(=O)C1=CC(F)NCC1 → C=CC(=O)C1=CC=NCC1.F (loss of hydrogen fluoride)

21
reactant, positions in Å
C 2.6 -1.2 -2.6
C 1.5 -0.9 -2.0
C 1.5 -0.1 -0.8
O 2.5 0.3 -0.3
C 0.2 0.2 -0.1
C -1.0 -0.5 -0.4
C -2.2 -0.1 0.4
F -2.7 1.2 -0.1
N -1.9 0.0 1.8
C -0.7 0.7 2.2
C 0.2 1.2 1.0
H 2.6 -1.8 -3.5
H 3.6 -0.9 -2.2
H 0.5 -1.1 -2.5
H -1.0 -1.2 -1.1
H -3.0 -0.8 0.2
H -2.7 0.3 2.3
H -0.1 -0.1 2.8
H -0.9 1.5 2.9
H 1.2 1.4 1.4
H -0.3 2.1 0.7

21
transition state, 34.2 kcal/mol above the reactant
C 2.6 -0.9 -2.8
C 1.5 -0.7 -2.1
C 1.5 -0.1 -0.8
O 2.6 0.3 -0.3
C 0.3 0.0 0.0
C -0.8 -0.7 -0.2
C -2.0 -0.5 0.6
F -3.4 1.2 0.2
N -1.9 0.1 1.7
C -0.6 0.6 2.3
C 0.2 1.1 1.1
H 2.5 -1.4 -3.8
H 3.5 -0.7 -2.4
H 0.5 -0.9 -2.6
H -0.8 -1.5 -1.0
H -3.0 -0.8 0.3
H -2.8 0.6 1.9
H -0.2 -0.2 2.8
H -0.9 1.4 2.9
H 1.2 1.3 1.5
H -0.1 2.0 0.7

21
product, -6.0 kcal/mol relative to the reactant
C 2.8 -1.3 -2.7
C 1.7 -1.0 -2.1
C 1.6 -0.1 -0.9
O 2.7 0.4 -0.4
C 0.4 0.1 -0.2
C -0.8 -0.6 -0.4
C -2.0 -0.2 0.3
F -4.3 0.9 2.6
N -2.0 0.4 1.4
C -0.7 0.8 2.0
C 0.3 1.1 0.9
H 2.8 -1.8 -3.6
H 3.7 -0.9 -2.3
H 0.7 -1.3 -2.5
H -0.9 -1.3 -1.2
H -3.0 -0.5 -0.1
H -3.5 0.7 2.2
H -0.4 -0.1 2.6
H -0.9 1.6 2.7
H 1.3 1.2 1.4
H 0.1 2.1 0.5

Changing bonds at start, saddle and product (Å; atoms numbered as listed): C7–F8 1.43, 2.22, 3.44; N9–H17 1.01, 1.03, 1.67; F8–H17 2.61, 1.89, 0.95


C=C(C=N)C(=S)CN → N=CC1=C([S-])C[NH2+]C1 (ring closure (ring of 5))

16
reactant, positions in Å
C -0.1 0.5 -1.4
C 0.6 0.3 -0.3
C 2.1 0.7 -0.3
N 2.6 1.3 -1.3
C 0.0 -0.2 0.9
S 0.9 -0.7 2.2
C -1.5 -0.3 1.0
N -1.9 -1.5 0.3
H -1.2 0.2 -1.5
H 0.4 0.9 -2.3
H 2.7 0.3 0.5
H 3.6 1.5 -1.2
H -1.9 0.5 0.5
H -1.7 -0.3 2.1
H -2.9 -1.6 0.4
H -1.5 -2.4 0.7

16
transition state, 22.4 kcal/mol above the reactant
C -0.4 0.5 -1.1
C 0.5 0.5 -0.0
C 2.0 0.4 -0.3
N 2.4 0.5 -1.5
C 0.0 0.2 1.3
S 0.7 0.3 2.7
C -1.4 -0.4 1.1
N -1.5 -1.0 -0.2
H -1.3 1.1 -1.0
H -0.0 0.2 -2.1
H 2.6 0.3 0.6
H 3.4 0.4 -1.5
H -2.2 0.4 1.2
H -1.5 -1.2 1.9
H -2.4 -1.2 -0.5
H -1.0 -1.9 -0.3

16
product, 4.1 kcal/mol relative to the reactant
C -0.4 -0.0 -1.0
C 0.6 0.2 0.1
C 1.9 0.6 -0.3
N 2.2 0.8 -1.5
C 0.1 -0.0 1.3
S 0.7 0.1 2.9
C -1.4 -0.5 1.2
N -1.4 -0.9 -0.3
H -0.9 0.9 -1.3
H -0.0 -0.5 -1.9
H 2.6 0.8 0.6
H 3.2 1.1 -1.6
H -2.0 0.4 1.3
H -1.6 -1.3 1.8
H -2.4 -0.8 -0.7
H -1.1 -1.8 -0.4

Changing bonds at start, saddle and product (Å; atoms numbered as listed): C1–N8 3.20, 2.00, 1.51